Lowest calculated barriers found (gas phase, electronic energies; products apart; closed-shell steps only; ±0.018 eV)

C=C(Cl)C(C)=O

| product | reaction energy (eV) | barrier (eV) |
|---|---|---|
| CC1=C(Cl)CO1 | 1.17 | 2.40 |
| C=C(O)C(=C)Cl | 0.43 | 2.99 |
| C#CC(C)=O.Cl | 1.44 | 3.56 |